Loss of formaldehyde, calculated reaction energy and barrier (gas phase, no zero-point energy; products apart, ions in contact; closed-shell steps only)

(reaction energy, barrier; kJ/mol)
- C=CC(=C=NCCO)CO → C=CC#CNCCO.C=O: 153 ± 3, 207 ± 3
- COC[OH+]CCCl → C=O.C[OH+]CCCl: -12 ± 2, 242 ± 2
- C=C/C(=C/C)CO → C=C/C=C/C.C=O: 75 ± 1, 370 ± 1
- C=CC(=C=NCCO)CO → C=CC=C=NCCO.C=O: 93 ± 3, 302 ± 3
- C=CC(C=O)C1CSC1 → C=CC=C1CSC1.C=O: 111 ± 3, 309 ± 3
- COC1(Cl)COC=NC1=O → C=O.OC1=C(Cl)COC=N1: 97 ± 3, 273 ± 3
- C=C(COC)NOC → C=O.COCC(C)=N: -117 ± 2, 130 ± 3
- CC(S)(CCl)OCO → C=O.CC(O)(S)CCl: 63 ± 2, 204 ± 2
- COOC(C)CCO → C=O.COOC(C)C: 77 ± 1, 395 ± 2
- C/C=C(\N)C(C)OC → C/C=C(/N)CC.C=O: 57 ± 2, 221 ± 2
- C=CCC1C[O+]1COC → C=CCC1C[O+]1C.C=O: 29 ± 2, 263 ± 2
- CS[C@@H](C)[C@](C)(Cl)CO → C=O.CS[C@@H](C)[C@H](C)Cl: 84 ± 3, 403 ± 3
- CCCC(C=O)OC(=O)CN → C=O.CC/C=C/OC(=O)CN: 138 ± 3, 321 ± 3